Computed reactions and their energies (gas phase, no zero-point energy; reactants and products apart; closed-shell steps only; from a machine-learned potential)

reaction, reaction energy (kJ/mol)
CC(C)=C(C)CCCON>>C=C(C)C(C)C.C=CON,+94 ± 3
CC/C=C\C(C)S>>C/C=C/C(S)CC,-6 ± 2
CC/C=C\C(C)S>>CCC[C@@H]1S[C@H]1C,-25 ± 2
CC/C=C\C(C)S>>C/C=C/CC(C)S,-8 ± 2
CC/C=C\C(C)S>>CC[C@@H]1[C@@H](C)[C@@H]1S,+23 ± 2
FC(=S)C1(S)CO1>>C=[O+]/C(S)=C(\F)[S-],+130 ± 9
FC(=S)C1(S)CO1>>OCC(=S)C(F)=S,-66 ± 2
FC(=S)C1(S)CO1>>[O-]CC(=[SH+])C(F)=S,+141 ± 9
FC(=S)C1(S)CO1>>C=[O+]/C(S)=C(/F)[S-],+119 ± 2
FC(=S)C1(S)CO1>>F.S=C1SC12CO2,+82 ± 2
FC(=S)C1(S)CO1>>O=C(CS)C(F)=S,-97 ± 2
FC(=S)C1(S)CO1>>COC(=S)C(F)=S,-69 ± 2
C/C(N)=N/C(=O)C(=S)CO>>CC(=N)/N=C(\O)C(=S)CO,+36 ± 3
C/C(N)=N/C(=O)C(=S)CO>>C/C(N)=N/C(O)=C=S.C=O,+211 ± 3
C/C(N)=N/C(=O)C(=S)CO>>C=C(N)NC(=O)C(=S)CO,+27 ± 3
C/C(N)=N/C(=O)C(=S)CO>>C/C(N)=N/C(=O)C=S.C=O,+104 ± 3
C=C(C)C(O)(Cl)CCCC>>C=C(C)C(=O)CCCC.Cl,+23 ± 3
C=C(C)C(O)(Cl)CCCC>>C=C(C)/C(Cl)=C/CCC.O,+55 ± 3
C=C(C)C(O)(Cl)CCCC>>C=CC.CCCCC(=O)Cl,+37 ± 3
O=CC12CNOC1=N2.S=C=C1NS1>>O=CC12CNOC13C([S-])=C1N[S+]1N23,-121 ± 4